Isomers, calculated energies in kcal/mol (gas phase, no zero-point energy; best shapes found; ±0.6 kcal/mol)

| isomer | energy |
|---|---|
| F[C@@]1(Cl)CN=C[C@H]1Br | 0.0 |
| F[C@]1(Br)C=NC[C@@H]1Cl | 1.7 |
| F/C(Cl)=C\C/N=C\Br | 18.5 |
| C=N/C=C/C(F)(Cl)Br | 22.2 |
| F[C@](Cl)(Br)[C@@H]1C=NC1 | 26.3 |

| isomer | energy |
|---|---|
| CCC(O)N(C)C(C)=O | 0.0 |
| CC[C@H]1OC[C@@H](O)N1C | 20.4 |
| C=C(O)N(C)C(O)CC | 24.4 |
| C=C([O-])[NH+](C)C(O)CC | 35.7 |

| isomer | energy |
|---|---|
| C=C1/C(=C\C)CC1C | 0.0 |
| C=CCCC#CCC | 10.1 |
| C=C=C(CC)CC=C | 10.7 |
| C#C[C@]1(CC)C[C@@H]1C | 14.9 |

| isomer | energy |
|---|---|
| CCC[Si](C)(Br)OCC | 0.0 |
| CC[C@@H](C)[C@H](Br)[Si@@H](C)O | 28.7 |
| CCO[Si@H](C)[C@@H](Br)CC | 39.3 |

| isomer | energy |
|---|---|
| C=C(C)/C(=C/C)C(C)=N | 0.0 |
| C=C/C(C(=C)C)=C(/C)N | 2.0 |
| C=CC(C(=C)N)=C(C)C | 3.6 |

| isomer | energy |
|---|---|
| C/C=C1/C(C)=CCC1C | 0.0 |
| CCC1=C(C)CCC=C1 | 1.6 |
| CCC1(C)C=CC=C1C | 2.5 |
| CC[C@]12C[C@H]1CC=C2C | 11.3 |
| C=C/C(C)=C(\C=C)CC | 21.8 |